Loss of nitrogen, calculated barrier and reaction energy (gas phase, electronic energies; products in contact; from a machine-learned potential, ±0.5 kcal/mol)

barrier, reaction energy in kcal/mol
N#[N+]CC1CCC1>>N#N.[CH+]1CCCC1  3  -18
C=CCC[N+]#N>>N#N.[CH2+]C1CC1  5  -9
CS(=O)C[N+]#N>>C[S+]1CO1.N#N  12  -30
CC(C)C[N+]#N>>C[CH+]CC.N#N  13  -7
N#[N+]CC(=O)O>>N#N.OC1=[O+]C1  14  +9
N#CCC[N+]#N>>C[CH+]C#N.N#N  17  +11
C=CC[N+]#N>>C=[C+]C.N#N  21  +4
COCC[N+]#N>>C[O+]1CC1.N#N  22  -9
CC(=O)C[N+]#N>>CCC#[O+].N#N  22  -37
N#[N+]CC=O>>CC#[O+].N#N  25  -46
N#[N+]CCC(=O)O>>N#N.OC1=[O+]CC1  25  -12
N#[N+]CC(=O)O>>N#N.[O+]#CCO  29  -9